Calculated reactions, lowest barriers found (gas phase, no zero-point energy; products in contact; closed-shell steps only; machine-learned potential, ±0.6 kcal/mol)

From COCO/C(C=C=O)=[O+]\C

| product | barrier (kcal/mol) | reaction energy (kcal/mol) |
|---|---|---|
| C=O.CO/C(C=C=O)=[O+]\C | 65 | 7 |
| C=O.C[O+](C)C(=O)C=C=O | 77 | 30 |

---

From C=CCC1C[NH+]1C(C)(C)C

| product | barrier (kcal/mol) | reaction energy (kcal/mol) |
|---|---|---|
| C=CC/C(C)=[NH+]\C(C)(C)C | 62 | -19 |
| C=CCC[N+](=C)C(C)(C)C | 95 | -6 |